Computed reactions, easiest found (gas phase, no zero-point energy; reactants and products apart; ±0.6 kcal/mol)

**CC(=O)OCN.CCO**
  CCOC(C)(O)OCN   ΔE = 4.0 kcal/mol, activation energy 40.2 kcal/mol  (addition)
  CCOC(C)=O.NCO   ΔE = 0.5 kcal/mol, activation energy 41.4 kcal/mol